Calculated reaction energies (electronic energies, gas phase; reactants and products apart; closed-shell steps only)

O/C(F)=C(\O)P.O=C(CO)NO
1. O=C(F)[C@@](O)(P)[C@@](O)(CO)NO; ΔE -91 ± 4 kJ/mol
2. O=C(P)[C@@](O)(F)[C@](O)(CO)NO; ΔE -73 ± 4 kJ/mol
3. OC[C@@H](NO)O[C@@](O)(F)C(O)=P; ΔE -31 ± 4 kJ/mol
4. O=C(CO)NO[C@@](O)(F)[C@@H](O)P; ΔE -117 ± 4 kJ/mol
5. OCC(NO)OP/C(O)=C(/O)F; ΔE -65 ± 4 kJ/mol

O=CC1(CF)CN=C1N=O
1. C=N/C(N=O)=C(\C=O)CF; ΔE -22 ± 9 kJ/mol
2. O=C/C(=C\F)CN=C=NO; ΔE -56 ± 9 kJ/mol
3. O=NC1=C(CF)CN1.[C-]#[O+]; ΔE 17 ± 9 kJ/mol
4. C=C(C=O)CF.N#CN=O; ΔE 47 ± 9 kJ/mol

CN1C[C@@H]([Si@](C)(O)[SiH3])O1
1. C=NC.C[Si](O)([SiH3])C=O; ΔE -87 ± 3 kJ/mol
2. CN1C[C@@H]([SiH3])[Si@@](C)(O)O1; ΔE -266 ± 3 kJ/mol

C[C@@H](O)[C@H](F)C(=O)O
1. CC=O.OC(O)=CF; ΔE 183 ± 2 kJ/mol
2. C[C@H]1OC(O)(O)[C@H]1F; ΔE 86 ± 2 kJ/mol
3. C[C@H]1OC(=O)[C@H]1F.O; ΔE 95 ± 2 kJ/mol
4. C/C(O)=C\C(=O)O.F; ΔE 5 ± 2 kJ/mol
5. C=CC(F)C(=O)O.O; ΔE 73 ± 2 kJ/mol

C#CC([SiH3])(C#CC)SC
1. C=C=C([SiH3])C#CC.C=S; ΔE 76 ± 3 kJ/mol
2. C#CC([SiH3])=C=CC.C=S; ΔE 89 ± 3 kJ/mol
3. C=C=C1C(=C)C1([SiH3])SC; ΔE 31 ± 3 kJ/mol

CC(/C=N/O)=C\C(C)F
1. CC(/C=[NH+]/[O-])=C\C(C)F; ΔE 56 ± 3 kJ/mol
2. C=C/C=C(C)/C=N/O.F; ΔE 62 ± 3 kJ/mol
3. C/C(C#N)=C\C(C)F.O; ΔE -117 ± 3 kJ/mol
4. C/C(F)=C/C(C)=C\NO; ΔE 55 ± 3 kJ/mol
5. CC=C=C(C)/C=N/O.F; ΔE 103 ± 3 kJ/mol
6. C/C(=C\C(C)F)CN=O; ΔE 91 ± 3 kJ/mol